Lowest calculated barriers found (gas phase, no zero-point energy; relative to separate molecules; products apart, ions in contact; closed-shell steps only; from a machine-learned potential)

Reactant: C#CCCCl.CCBS
Product: C=C(CCCl)B(S)CC
Barrier: 14.6 ± 0.6 kcal/mol
Reaction energy: -46.0 ± 0.6 kcal/mol

Reactant: C#CCCCl.CCBS
Product: CCB(S)C#CCCCl.[H][H]
Barrier: 35.4 ± 0.6 kcal/mol
Reaction energy: -7.9 ± 0.6 kcal/mol

Reactant: C#CCCCl.CCBS
Product: CC.SBC#CCCCl
Barrier: 39.5 ± 0.7 kcal/mol
Reaction energy: -12.0 ± 0.6 kcal/mol

Reactant: C#CCCCl.CCBS
Product: C#CC(CCl)B(S)CC.[H][H]
Barrier: 41.1 ± 0.6 kcal/mol
Reaction energy: +4.0 ± 0.6 kcal/mol

Reactant: C#CCCCl.CCBS
Product: CC/C(=C/BS)CCCl
Barrier: 48.5 ± 0.6 kcal/mol
Reaction energy: -41.6 ± 0.6 kcal/mol

Reactant: C=CC(Cl)CN(C)CN
Product: C=C/C=C\N(C)CN.Cl
Barrier: 50.9 ± 0.6 kcal/mol
Reaction energy: +10.5 ± 0.6 kcal/mol

Reactant: C=CC(Cl)CN(C)CN
Product: C=C/C=C/N(C)CN.Cl
Barrier: 53.3 ± 0.6 kcal/mol
Reaction energy: +7.2 ± 0.6 kcal/mol

Reactant: C=CC(Cl)CN(C)CN
Product: C=CC(Cl)CNC.C=N
Barrier: 55.8 ± 0.6 kcal/mol
Reaction energy: +18.3 ± 0.6 kcal/mol

Reactant: C=CC(Cl)CN(C)CN
Product: C=CC(=C)Cl.CNCN
Barrier: 56.8 ± 0.6 kcal/mol
Reaction energy: +15.4 ± 0.6 kcal/mol

Reactant: C=CC(Cl)CN(C)CN
Product: CN1CNCCC(Cl)C1
Barrier: 56.9 ± 0.7 kcal/mol
Reaction energy: -12.0 ± 0.6 kcal/mol

Reactant: C=CC(Cl)CN(C)CN
Product: CN1C[C@@H](Cl)CC[C@H]1N
Barrier: 100.2 ± 0.7 kcal/mol
Reaction energy: -26.4 ± 0.6 kcal/mol

Reactant: C=NC1(C)CCNC1=O
Product: C=NC1(C)CCN=C1O
Barrier: 52.3 ± 0.6 kcal/mol
Reaction energy: +12.5 ± 0.6 kcal/mol

Reactant: C=NC1(C)CCNC1=O
Product: CC12CCN=C1OCN2
Barrier: 58.5 ± 0.6 kcal/mol
Reaction energy: +13.8 ± 0.6 kcal/mol

Reactant: C=NC1(C)CCNC1=O
Product: CC12NCCC1=NCO2
Barrier: 76.0 ± 0.7 kcal/mol
Reaction energy: +18.4 ± 0.6 kcal/mol

Reactant: C=NC1(C)CCNC1=O
Product: CC1=NCC(=O)NCC1
Barrier: 80.6 ± 2.1 kcal/mol
Reaction energy: -0.4 ± 0.6 kcal/mol

Reactant: C=NC1(C)CCNC1=O
Product: C=NC(C)(C=O)CC=N
Barrier: 92.0 ± 0.6 kcal/mol
Reaction energy: +31.8 ± 0.6 kcal/mol

Reactant: C=NC1(C)CCNC1=O
Product: C=NC(C)CCN=C=O
Barrier: 101.7 ± 0.6 kcal/mol
Reaction energy: +10.6 ± 0.6 kcal/mol

Reactant: C[C@@]1(O)OC[C@@H]1Cl
Product: CC(=O)C(Cl)CO
Barrier: 41.9 ± 0.5 kcal/mol
Reaction energy: -13.0 ± 0.5 kcal/mol

Reactant: C[C@@]1(O)OC[C@@H]1Cl
Product: C/C(O)=C/Cl.C=O
Barrier: 52.3 ± 0.5 kcal/mol
Reaction energy: +15.7 ± 0.5 kcal/mol

Reactant: C[C@@]1(O)OC[C@@H]1Cl
Product: C=CCl.CC(=O)O
Barrier: 54.2 ± 0.5 kcal/mol
Reaction energy: -7.9 ± 0.5 kcal/mol

Reactant: C[C@@]1(O)OC[C@@H]1Cl
Product: C[C@@]1(O)O[C@@H]1CCl
Barrier: 62.2 ± 0.6 kcal/mol
Reaction energy: +4.6 ± 0.5 kcal/mol

Reactant: N=C1N=NC1=S.O=NC=C=CF
Product: N=C1C(=S)N2ON=C/C(=C/F)N12
Barrier: 7.6 ± 2.2 kcal/mol
Reaction energy: -38.9 ± 0.8 kcal/mol

Reactant: N=C1N=NC1=S.O=NC=C=CF
Product: N=C1N=NC12SON=C/C2=C/F
Barrier: 13.8 ± 0.9 kcal/mol
Reaction energy: -58.8 ± 0.8 kcal/mol

Reactant: CC1=C(C(=S)Br)C1
Product: C=C1C/C1=C(/S)Br
Barrier: 33.9 ± 0.5 kcal/mol
Reaction energy: +6.0 ± 0.5 kcal/mol

Reactant: CC1=C(C(=S)Br)C1
Product: Br.CC1=CC1=C=S
Barrier: 45.1 ± 0.5 kcal/mol
Reaction energy: +34.4 ± 0.6 kcal/mol

Reactant: CC1=C(C(=S)Br)C1
Product: C/C(Br)=C1\CC1=S
Barrier: 47.6 ± 0.5 kcal/mol
Reaction energy: -1.4 ± 0.5 kcal/mol

Reactant: CC1=C(C(=S)Br)C1
Product: CC1=CC/1=C(\S)Br
Barrier: 51.4 ± 0.5 kcal/mol
Reaction energy: +9.4 ± 0.5 kcal/mol

Reactant: CC[CH+]CCCl
Product: C[C+](C)CCCl
Barrier: 19.4 ± 0.4 kcal/mol
Reaction energy: -11.7 ± 0.4 kcal/mol

Reactant: CC[CH+]CCCl
Product: Cl.[CH2+]/C=C/CC
Barrier: 25.1 ± 0.4 kcal/mol
Reaction energy: +1.9 ± 0.4 kcal/mol

Reactant: CC1=NC(C)(C)C1
Product: C=C(C)N=C(C)C
Barrier: 38.8 ± 0.5 kcal/mol
Reaction energy: -2.2 ± 0.5 kcal/mol

Reactant: CC1=NC(C)(C)C1
Product: C=C(C)C.CC#N
Barrier: 70.7 ± 0.5 kcal/mol
Reaction energy: +1.1 ± 0.5 kcal/mol

Reactant: CCCC(COC)C(=O)O
Product: C=CC.COCC=C(O)O
Barrier: 69.7 ± 0.4 kcal/mol
Reaction energy: +45.3 ± 0.4 kcal/mol

Reactant: CCCC(COC)C(=O)O
Product: CCCC(COC)=C(O)O
Barrier: 77.9 ± 0.4 kcal/mol
Reaction energy: +21.7 ± 0.4 kcal/mol

Reactant: C=C1O[C@@H]2[C@H](Cl)N12
Product: C=C1N=CC(Cl)O1
Barrier: 8.8 ± 0.5 kcal/mol
Reaction energy: -48.7 ± 0.5 kcal/mol

Reactant: C=C1O[C@@H]2[C@H](Cl)N12
Product: C=C=O.ClC1C=N1
Barrier: 46.6 ± 0.5 kcal/mol
Reaction energy: +4.2 ± 0.5 kcal/mol

Reactant: BC1=C=C(C)N(C)OC1F
Product: BC#C/C(C)=N\C.O=CF
Barrier: 12.5 ± 0.7 kcal/mol
Reaction energy: -45.5 ± 0.7 kcal/mol

Reactant: BC1=C=C(C)N(C)OC1F
Product: B/C(C#CC)=C/F.CN=O
Barrier: 36.0 ± 0.7 kcal/mol
Reaction energy: +16.0 ± 0.7 kcal/mol

Reactant: CC[CH+]CCc1ccccc1
Product: CCC[CH+]Cc1ccccc1
Barrier: 5.2 ± 0.4 kcal/mol
Reaction energy: +3.6 ± 0.4 kcal/mol

Reactant: CC[CH+]CCc1ccccc1
Product: C[CH+]CCCc1ccccc1
Barrier: 23.8 ± 0.4 kcal/mol
Reaction energy: +1.1 ± 0.4 kcal/mol